Calculated reactions, lowest barriers found (electronic energies, gas phase; products apart; closed-shell steps only; ±3 kJ/mol)

product, barrier, reaction energy (kJ/mol)

# CC(C)(F)CC(=O)O/C=C/N
CC(C)(F)CC(=O)OCC=N	265	-11
CC(C)(F)CC(=O)O/[C-]=C/[NH3+]	284	266
CC(C)(F)C=C=O.NCC=O	288	123
C=C(C)F.C=C(O)O/C=C/N	309	211
CC(C)(F)C=C=O.N/C=C/O	315	162

* * *

# CC(C)CCCC(=O)Cl
CC(C)CCC=C=O.Cl	185	124
C=C(O)Cl.C=CC(C)C	278	185
CC(C)CCCCl.[C-]#[O+]	343	49
C=CCC(C)C.O=CCl	371	133